Computed reactions, easiest found (gas phase, electronic energies; products apart; closed-shell steps only; machine-learned potential)

CN(C)c1cncs1
→ CN(C)c1[c-][nH+]cs1: barrier 87 ± 1 kcal/mol, reaction energy 44 ± 1 kcal/mol  ([1,2] hydrogen shift)
→ CN1CC12C=NCS2: barrier 92 ± 1 kcal/mol, reaction energy 25 ± 1 kcal/mol
→ CN(C)C#CNC=S: barrier 112 ± 1 kcal/mol, reaction energy 47 ± 1 kcal/mol
→ C/N=C(C)\C=N/C=S: barrier 115 ± 1 kcal/mol, reaction energy 25 ± 1 kcal/mol


COCc1cncs1
→ C=C1CN=CS1.C=O: barrier 58 ± 1 kcal/mol, reaction energy 26 ± 1 kcal/mol  (loss of formaldehyde)
→ C1=NCSC12COC2: barrier 84 ± 1 kcal/mol, reaction energy 21 ± 1 kcal/mol
→ C.O=Cc1cncs1: barrier 90 ± 2 kcal/mol, reaction energy -4 ± 1 kcal/mol  (loss of methane)
→ CO/C=C1\C=NCS1: barrier 91 ± 1 kcal/mol, reaction energy 15 ± 1 kcal/mol  ([1,5] hydrogen shift)
→ C=C1C=NC(OC)S1: barrier 93 ± 1 kcal/mol, reaction energy 13 ± 1 kcal/mol  ([1,5] shift of a group)
→ COCC=C=NC=S: barrier 96 ± 1 kcal/mol, reaction energy 45 ± 1 kcal/mol